Loss of formaldehyde: 11 computed examples (electronic energies, gas phase; products apart; closed-shell steps only)

(barrier, reaction energy; kcal/mol)
O=C(/C=C/C1CC1)OCO>>C=O.O=C(O)/C=C/C1CC1  23.5 ± 0.4  16.9 ± 0.4
O=C(/C=C\Cl)OCO>>C=O.O=C(O)/C=C\Cl  23.6 ± 0.6  16.2 ± 0.6
C=CC(=O)OCO>>C=CC(=O)O.C=O  23.9 ± 0.3  16.9 ± 0.3
C=CC(C)(C=N)OC>>C/C=C(/C)C=N.C=O  45.3 ± 0.6  4.3 ± 0.6
COC(C)=C=C(C)CO>>C=O.CC#CC(C)CO  52.5 ± 0.4  13.1 ± 0.4
C=CC(=O)OCOC(F)(F)F>>C=CC(=O)OC(F)(F)F.C=O  56.1 ± 0.8  20.8 ± 0.8
O=C(/C=C/c1ccncc1)OC[N+](=O)[O-]>>C=O.O=C=CC(ON=O)c1ccncc1  60.1 ± 1.1  40.6 ± 1.1
C=CC(=O)OCOC(C)=O>>C=O.CC(=O)OCC=C=O  63.6 ± 0.4  35.9 ± 0.4
CO/C(=C\O)N=C=S>>C=O.OC=C=NC=S  67.9 ± 0.6  50.8 ± 0.6
CO/C=C\C(=O)OC>>C=O.COCC=C=O  68.7 ± 0.3  36.9 ± 0.3
COC(=O)/C=C/CF>>C=O.O[C]/C=C/CF  104.5 ± 0.6  87.3 ± 0.6